Calculated reactions, lowest barriers found (gas phase, no zero-point energy; ±0.6 kcal/mol)

# O=C1C(=S)CO[C@@H]2N[C@H]12

| product | barrier (kcal/mol) | reaction energy (kcal/mol) | kind |
|---|---|---|---|
| O=C1[C@@H]2[C@@H]3OC[C@@]1(S)N23 | 47.2 | +5.7 |  |
| O=C=C(S)COC1C=N1 | 49.2 | +27.9 |  |
| C=C1SNC(C=O)C1=O | 50.1 | -17.5 |  |
| O=C1C(S)=CO[C@@H]2N[C@H]12 | 56.2 | -10.2 | [1,3] hydrogen shift |
| O=C(C(=S)CO)C1C=N1 | 65.0 | +18.6 |  |
| O[C@@]12C(=S)CO[C@H]3[C@H]1N32 | 70.9 | +19.4 |  |
| O[C@@]12SC1=CO[C@@H]1N[C@@H]12 | 81.1 | +27.3 |  |